Computed reactions, easiest found (electronic energies, gas phase; reactants and products apart; closed-shell steps only)

reaction, barrier, reaction energy (kcal/mol)
O=CC(=C=S)CCl>>S=C1OC=C1CCl  26 ± 1  +21 ± 1
O=CC(=C=S)CCl>>O=C=C(C=S)CCl  39 ± 1  -4 ± 1
O=CC(=C=S)CCl>>S=C(Cl)C1=COC1  49 ± 1  +18 ± 1
O=CC(=C=S)CCl>>O=C/C(C=S)=C\Cl  65 ± 1  +4 ± 1
O=CC(=C=S)CCl>>O=CC1=C(S)C1Cl  83 ± 1  +29 ± 1
C=C=CC(C)S.CCOCNS>>CCOCN(S)C/C=C\C(C)S  55 ± 1  -29 ± 1
COC(O)/C(C)=N/N>>CO[C@H]1O[C@@]1(C)NN  41 ± 1  +22 ± 1
COC(O)/C(C)=N/N>>C/C(C=O)=N\N.CO  51 ± 1  +11 ± 1
COC(O)/C(C)=N/N>>CO/C(O)=C(\C)NN  78 ± 1  +12 ± 1
COC(O)/C(C)=N/N>>C/C(=C/O)N=N.CO  78 ± 2  +22 ± 1
COC(O)/C(C)=N/N>>C/C=N\N.COC=O  84 ± 1  +5 ± 1
C=C(C)CNCF>>C=NCC(=C)C.F  43 ± 1  +15 ± 1
C=C(C)CNCF>>C=C(C)C.N=CF  55 ± 1  +10 ± 1
C=C(C)CNCF>>C=C(C)CF.C=N  90 ± 1  +24 ± 1
C=C1ONCCCC1=O>>CC(=O)C(=O)CCC=N  31 ± 1  -41 ± 1
C=C1ONCCCC1=O>>C=C=C(O)CCCN=O  64 ± 1  +37 ± 1
C=C1ONCCCC1=O>>C=C1ONCCC=C1O  65 ± 1  +9 ± 1
C=C1ONCCCC1=O>>CC12ON1CCCC2=O  68 ± 1  -7 ± 1
C=C1ONCCCC1=O>>C[C@]12ONC[C@H]1CC2=O  74 ± 2  -1 ± 1
C=C1ONCCCC1=O>>C=NOC(=C)C(=O)CC  106 ± 1  +3 ± 1
C=CC(N)(Cl)Cl>>C=CC(=N)Cl.Cl  23 ± 1  +6 ± 1
C=CC(N)(Cl)Cl>>C=C=C(N)Cl.Cl  75 ± 1  +30 ± 1
C=CC(N)(Cl)Cl>>CC1NC1(Cl)Cl  76 ± 1  +13 ± 1
C/N=C/C=C=C=NCN>>C/N=C/C=C/C#N.C=N  21 ± 1  -17 ± 1
C/N=C/C=C=C=NCN>>C=NC1C=C1/C=N/CN  71 ± 1  +17 ± 1
C/N=C/C=C=C=NCN>>C/N=C/CC#C/N=C\N  73 ± 1  -14 ± 1
CP1=NC=1F.OC1CC(=S)C1>>CP(/N=C/F)OC1CC(=S)C1  26 ± 1  -55 ± 1
CP1=NC=1F.OC1CC(=S)C1>>CP1=NC=1OC1CC(=S)C1.F  36 ± 1  -14 ± 1